Retro-[4+2] cycloaddition, calculated reaction energy (gas phase, no zero-point energy; products apart; closed-shell steps only; machine-learned potential)

(reaction energy; kJ/mol)
C[C@@H]1C[C@@](C)(Cl)N=C=C1Br → C/C(Cl)=N/C#CBr.C=CC: 108 ± 3
CC1=C(C=O)CCCO1 → C=C.C=C(C=O)C(C)=O: 145 ± 2
CC1C=C=NSP1 → C/C=C/C#N.P=S: -65 ± 2
C=CC[C@@H]1C[C@@](C)(S)N=CS1 → C/C(S)=N\C=S.C=CCC=C: 166 ± 3
CS[C@@H]1C(C)=C(C)OC[C@H]1C → C=CC.CS/C=C(\C)C(C)=O: 96 ± 3
BrC1=NC=C=CO1 → C#CC=O.N#CBr: -26 ± 2
N[C@@H]1C=COC[C@@]1(N)Cl → C=C(N)Cl.N/C=C\C=O: 68 ± 3
OC1=C(Cl)C(=S)OCC1O → C=O.O/C=C(/O)C(Cl)=C=S: 233 ± 3
CC1=NC(=O)SCC1(C)C → C=S.CC(C)=C(C)N=C=O: 144 ± 3
CCC1=NNC=C(NC)C1 → C=C(C=N)NC.CCC#N: -1 ± 3
CC1=C=NCOS1 → C=O.CC(=S)C#N: -107 ± 2
CC1=C(O)CSCO1 → C=C(O)C(C)=O.C=S: 71 ± 2